Calculated relative energies of isomers, kJ/mol (gas phase, no zero-point energy; best shapes found; machine-learned potential)

CC(C)(CS)OC=N < CC1(C)CSNCO1 < CCC1(C)OCNS1 < C=NSCC(C)(C)O < C=C(C)CSNCO < CC1(C)C[NH+]([S-])CO1
0, 10 ± 2, 19 ± 2, 46 ± 2, 68 ± 2, 86 ± 2

C=NS/C(S)=N\C(S)=N\S < C=NS/C(S)=N\C(S)=N/S < CN1SC(=S)NC1(S)N=S < CN1SC(S)=NC1(S)N=S < CNS/C(S)=N\C(=S)N=S
0, 12 ± 9, 29 ± 9, 72 ± 9, 79 ± 9